Calculated reactions, lowest barriers found (gas phase, no zero-point energy; relative to separate molecules; products apart, ions in contact; closed-shell steps only; machine-learned potential)

From C/C(=C\Cl)OC(=O)C(=O)Cl

| product | reaction energy (kcal/mol) | barrier (kcal/mol) | kind |
|---|---|---|---|
| C/C(=C\Cl)OC(=O)Cl.[C-]#[O+] | 0.9 ± 0.7 | 43.5 ± 0.7 | loss of carbon monoxide |
| C=C1OC(=O)[C@@](O)(Cl)[C@@H]1Cl | -8.0 ± 0.7 | 44.6 ± 0.7 |  |
| C=C=CCl.O=C(O)C(=O)Cl | 28.5 ± 0.7 | 60.4 ± 0.7 |  |
| CC#CCl.O=C(O)C(=O)Cl | 30.9 ± 0.7 | 61.8 ± 0.7 |  |
| C=C1OC(=O)[C@@H](Cl)O[C@@H]1Cl | 5.4 ± 0.7 | 74.5 ± 0.7 |  |


From C=C=CC1CN1.O/C(Cl)=C1/CS1

| product | reaction energy (kcal/mol) | barrier (kcal/mol) | kind |
|---|---|---|---|
| C/C(=C\[C@@H]1CN1)[C@@]1(C(=O)Cl)CS1 | -65.0 ± 0.8 | 17.3 ± 0.8 | addition |
| C=C(C[C@@H]1CN1)[C@]1(C(=O)Cl)CS1 | -64.0 ± 0.8 | 23.8 ± 0.8 | addition |
| O[C@@](Cl)(CC#C[C@@H]1CN1)[C@@H]1CS1 | -39.2 ± 0.8 | 34.5 ± 0.9 | addition |


From C=C(CF)[C-]1C2O[S+]12.ON1CCC1Br

| product | reaction energy (kcal/mol) | barrier (kcal/mol) | kind |
|---|---|---|---|
| C/C(CF)=C1/C2O[S+]12.[O-]N1CCC1Br | 22.7 ± 2.3 | 42.5 ± 1.0 | hydrogen transfer between molecules |
| C[C@@](CF)(ON1CC[C@H]1Br)[C-]1C2O[S+]12 | -17.7 ± 1.0 | 50.7 ± 1.0 | addition |


From O=C(C=S)C(O)CO

| product | reaction energy (kcal/mol) | barrier (kcal/mol) | kind |
|---|---|---|---|
| O=C1[C@H](O)CO[C@@H]1S | -6.0 ± 0.6 | 33.8 ± 0.6 |  |
| C=O.O/C=C(/O)C=S | 22.3 ± 0.6 | 36.9 ± 0.6 | loss of formaldehyde |
| C=O.O/C=C(\O)C=S | 14.7 ± 0.6 | 38.8 ± 0.6 | loss of formaldehyde |
| O=C1S[C@@H]1[C@@H](O)CO | -0.1 ± 0.6 | 41.7 ± 0.6 |  |
| O=C(CO)/C(O)=C\S | -6.9 ± 0.6 | 50.4 ± 2.1 |  |
| O=C1CSOCC1O | -3.9 ± 0.6 | 54.0 ± 0.6 |  |
| OC/C(O)=C(\O)C=S | -3.4 ± 0.6 | 68.8 ± 0.6 | [1,3] hydrogen shift |


From CC(O)CNBr.ClC1=CPCO1

| product | reaction energy (kcal/mol) | barrier (kcal/mol) | kind |
|---|---|---|---|
| C[C@@H](CNBr)O[C@]1(Cl)CPCO1 | -21.4 ± 0.8 | 44.3 ± 0.8 | addition |
| C[C@@H](O)CN(Br)[C@@]1(Cl)CPCO1 | -20.7 ± 0.9 | 50.0 ± 0.8 | addition |
| C[C@@H](O)CN(Br)[C@@H]1PCO[C@H]1Cl | -13.7 ± 0.8 | 84.9 ± 0.8 | addition |


From O=C1PCN2COC1C2

| product | reaction energy (kcal/mol) | barrier (kcal/mol) | kind |
|---|---|---|---|
| OC1=PCN2COC1C2 | 7.1 ± 0.7 | 51.5 ± 0.7 | [1,3] hydrogen shift |
| OC1=C2CN(CO2)CP1 | 39.1 ± 0.7 | 74.8 ± 0.6 | [1,3] hydrogen shift |
| O=CPCN1C=COC1 | 26.1 ± 0.6 | 80.2 ± 0.6 |  |
| O=C1C=CN(CO)CP1 | -3.7 ± 0.6 | 83.9 ± 2.1 |  |
| O=CN1CC=C(O)PC1 | -10.6 ± 0.6 | 87.6 ± 0.6 |  |
| O=C=PCN1CCOC1 | 10.4 ± 0.6 | 94.8 ± 0.6 |  |


From C/C=C/[C@@H](C=N)[C@@](C)(S)CC

| product | reaction energy (kcal/mol) | barrier (kcal/mol) | kind |
|---|---|---|---|
| C/C=C(/C)C(C=N)/C=C/C.S | 20.7 ± 0.8 | 66.3 ± 0.8 | loss of hydrogen sulfide |
| C/C=C/CC=N.CCC(C)=S | 18.3 ± 0.8 | 76.7 ± 0.8 |  |
| CC[C@](C)(S)[C@@H]1C=N[C@H](C)C1 | -16.3 ± 0.8 | 86.2 ± 0.8 |  |
| C.C/C=C/C(C=N)C(=S)CC | 16.8 ± 0.8 | 90.5 ± 2.1 | loss of methane |


From C/C=C1/CCC(F)OC1

| product | reaction energy (kcal/mol) | barrier (kcal/mol) | kind |
|---|---|---|---|
| C/C=C1/CC=COC1.F | 18.6 ± 0.6 | 56.8 ± 0.6 | loss of hydrogen fluoride |
| C=C(CC)CCC(=O)F | -10.6 ± 0.6 | 66.5 ± 0.6 |  |
| C=C1CC[C@@H](F)O[C@H]1C | -1.1 ± 0.6 | 73.4 ± 2.1 | [1,3] shift of a group |
| C=CC(=C)CCC(O)F | 8.5 ± 0.6 | 79.5 ± 0.7 |  |
| C/C=C(\CO)C/C=C/F | 23.0 ± 0.6 | 87.4 ± 0.6 |  |
| C/C=C(\C=O)CCCF | 6.6 ± 0.6 | 94.8 ± 0.7 |  |